Calculated reactions (gas phase, electronic energies; reactants and products apart; closed-shell steps only; from a machine-learned potential)

reactant: C/[CH:4]=C(/F)[O:3][CH2:2]C=[CH2:1]
product: C[CH:4](C(F)=[O:3])[CH2:1]C=[CH2:2]
bonds: broken C2-O3; formed C1-C4
reaction energy: -141 ± 2 kJ/mol
barrier: 83 ± 2 kJ/mol

reactant: CC1([BH:3]N)CC1.OC/[C:2](=N\O)[NH2:1]
product: CC1([B:3](N)[NH2+:1][CH:2](CO)[N-]O)CC1
bonds: broken B3-H4; formed N1-B3, C2-H4
reaction energy: +73 ± 4 kJ/mol
barrier: 151 ± 4 kJ/mol

reactant: C=C1C(C)(C)C[C@@H:3](C)[C@@H:1]1[NH2:2]
product: C=C1C(C)(C)C[C:3](C)=[CH:1]1.[NH3:2]
bonds: broken C1-N2, C3-H4; formed N2-H4
reaction energy: +33 ± 3 kJ/mol
barrier: 308 ± 3 kJ/mol

reactant: C=C1[C@@H](N)[C@H:1]([CH3:2])[CH2:3]C1(C)C
product: C=C(C(N)[CH:1]=[CH2:2])C(C)(C)[CH3:3]
bonds: broken C1-C3, C2-H4; formed C3-H4
reaction energy: +92 ± 3 kJ/mol
barrier: 402 ± 9 kJ/mol

reactant: C=C1C(C)(C)C[C@@H:3](C)[C@@H:1]1[NH2:2]
product: C=C(C(C)(C)C[CH2:3]C)[CH:1]=[NH:2]
bonds: broken C1-C3, N2-H4; formed C3-H4
reaction energy: +63 ± 3 kJ/mol
barrier: 414 ± 3 kJ/mol

reactant: N#CC(S)(O/[N:1]=C/[OH:2])C1=C[SiH2]1
product: N#CC(S)(O[NH:1]C=[O:2])C1=C[SiH2]1
bonds: broken O2-H3; formed N1-H3
reaction energy: -10 ± 3 kJ/mol
barrier: 177 ± 3 kJ/mol

reactant: O/[CH:4]=N/[O:3][C:2](S)(C#[N:1])C1=C[SiH2]1
product: O[CH:4](N=[O:3])[N:1]=C=[C:2](S)C1=C[SiH2]1
bonds: broken C2-O3; formed N1-C4
reaction energy: +128 ± 3 kJ/mol
barrier: 191 ± 3 kJ/mol

reactant: N#C[C:1](S)([O:2]/N=C/O)[C:3]1=C[SiH2:4]1
product: N#C[C:1](S)=[C:3]=C[SiH2:4][O:2]/N=C/O
bonds: broken C1-O2, C3-Si4; formed O2-Si4
reaction energy: -193 ± 3 kJ/mol
barrier: 201 ± 3 kJ/mol

reactant: N#CC(O/N=C/O)([SH:1])[C:2]1=[CH:3][SiH2]1
product: N#C[C@@]1(O/N=C/O)[S:1][C@@:2]12[SiH2][CH2:3]2
bonds: broken S1-H4; formed S1-C2, C3-H4
reaction energy: -17 ± 3 kJ/mol
barrier: 248 ± 3 kJ/mol

reactant: N#CC(S)(O/[N:1]=[CH:2]/O)C1=[CH:3][SiH2:4]1
product: N#CC1(S)O[N+:1]([CH2:2]O)=[CH:3]C1=[SiH-:4]
bonds: broken C3-Si4, Si4-H5; formed N1-C3, C2-H5
reaction energy: -5 ± 3 kJ/mol
barrier: 253 ± 3 kJ/mol

reactant: N#CC(S)(O/[N:1]=[CH:2]/O)[C:3]1=C[SiH2:4]1
product: N#C[C@]1(S)O[N:1]([CH2:2]O)[C@:3]12C=[SiH:4]2
bonds: broken Si4-H5; formed N1-C3, C2-H5
reaction energy: +191 ± 3 kJ/mol
barrier: 285 ± 3 kJ/mol

reactant: C=[C:1]=C1OCCCC1=[CH2:2]
product: C=[C:1]1C2=C(CCCO2)[CH2:2]1
bonds: formed C1-C2
reaction energy: -41 ± 2 kJ/mol
barrier: 141 ± 2 kJ/mol

reactant: C=C=[C:1]1C(=[CH2:4])CC[CH2:3][O:2]1
product: C=C=[C:1]=C(CC[CH:3]=[O:2])[CH3:4]
bonds: broken C1-O2, C3-H5; formed C4-H5
reaction energy: +17 ± 2 kJ/mol
barrier: 275 ± 2 kJ/mol

reactant: C=C1CC[CH2:2]OC1=[C:1]=C
product: C=C1CC[CH:2]=[O+][C-]1[CH:1]=C
bonds: broken C2-H3; formed C1-H3
reaction energy: +68 ± 9 kJ/mol
barrier: 307 ± 8 kJ/mol

reactant: C=C1CC[CH2:3][O:2]C1=[C:1]=C
product: C=C1CC[CH2:3][C:1](=C)C1=[O:2]
bonds: broken O2-C3; formed C1-C3
reaction energy: -159 ± 2 kJ/mol
barrier: 316 ± 2 kJ/mol

reactant: C(=[CH2:1])=[C:2]1OCCC[C:3]1=[CH2:4]
product: C([CH3:1])#[C:2]OCCC[C:3]#[CH:4]
bonds: broken C2-C3, C4-H5; formed C1-H5
reaction energy: +158 ± 2 kJ/mol
barrier: 319 ± 2 kJ/mol

reactant: CC1O[CH2:1][CH2:2][P:3](=[NH2+])=C1[O-:4]
product: CC(O[CH:1]=[CH2:2])/C(=[P:3]/N)[OH:4]
bonds: broken C1-H5, C2-P3; formed O4-H5
reaction energy: +106 ± 3 kJ/mol
barrier: 264 ± 3 kJ/mol

reactant: C[CH:1]1C([O-:4])=P(=[NH2+])C[CH2:3][O:2]1
product: C/[CH:1]=C(\P(N)C[CH:3]=[O:2])[OH:4]
bonds: broken C1-O2, C3-H5; formed O4-H5
reaction energy: +35 ± 3 kJ/mol
barrier: 265 ± 3 kJ/mol

reactant: C[CH:1]1OCCP(=[NH2+])=C1[O-:2]
product: C[C:1]1=C([OH:2])P(N)CCO1
bonds: broken C1-H3; formed O2-H3
reaction energy: +22 ± 3 kJ/mol
barrier: 294 ± 3 kJ/mol

reactant: C[CH:1]1OCC[P:2](=[NH2+:3])=[C:4]1[O-]
product: C[CH2:1]OCC[P:2]=[NH:3].[O+]#[C-:4]
bonds: broken C1-C4, P2-C4, N3-H5; formed C1-H5
reaction energy: +120 ± 3 kJ/mol
barrier: 297 ± 3 kJ/mol

reactant: CC1C([O-])=P(=[NH2+])[CH2:3][CH2:2][O:1]1
product: CC(C([O-])=P(=[NH2+])[CH:3]=[CH2:2])[OH:1]
bonds: broken O1-C2, C3-H4; formed O1-H4
reaction energy: +38 ± 3 kJ/mol
barrier: 302 ± 3 kJ/mol

reactant: CC1OC[CH2:1][P:2](=[NH2+:3])=C1[O-]
product: CC(OC[CH3:1])C([O-])=[P:2]#[NH+:3]
bonds: broken C1-P2, N3-H4; formed C1-H4
reaction energy: +123 ± 3 kJ/mol
barrier: 394 ± 3 kJ/mol

reactant: C(/[NH2:3])=[C:4]1/[C@H]2C[C@H]21.CC1(Br)C[N:2]=[CH:1]1
product: C[C@@]1(Br)C[NH:2][C@H:1]1[C@:4]1(C=[NH:3])[C@H]2C[C@H]21
bonds: broken N3-H5; formed C1-C4, N2-H5
reaction energy: -133 ± 4 kJ/mol
barrier: 71 ± 4 kJ/mol

reactant: CC1=CCO[C:1]12[CH2:2][O:3][C:4]2=O
product: CC1=CCO[C:1]1=[CH2:2].O=[C:4]=[O:3]
bonds: broken C1-C4, C2-O3
reaction energy: -95 ± 2 kJ/mol
barrier: 178 ± 2 kJ/mol

reactant: CC1=CCO[C:1]12[CH2:2][O:3][C:4]2=O
product: CC1=CCO[C:1]1=[C:4]=O.[CH2:2]=[O:3]
bonds: broken C1-C2, O3-C4
reaction energy: +190 ± 2 kJ/mol
barrier: 248 ± 2 kJ/mol

reactant: C[C:1]1=C[CH2:2][O:3][C:4]12CO[C:5]2=O
product: C[C:1]1(C=[CH2:2])[C:4](=[O:3])CO[C:5]1=O
bonds: broken C2-O3, C4-C5; formed C1-C5
reaction energy: -65 ± 2 kJ/mol
barrier: 260 ± 2 kJ/mol

reactant: CC1=C[CH2:1]O[C:2]12C(=O)O[CH2:3]2
product: Cc1c[cH:1]o[c:2]1C(=O)O[CH3:3]
bonds: broken C1-H4, C2-C3; formed C3-H4
reaction energy: -79 ± 2 kJ/mol
barrier: 274 ± 2 kJ/mol

reactant: C[C:1]1=C[CH2:2][O:3][C:4]12C(=O)O[CH2:5]2
product: C[C:1]1(C=[CH2:2])[C:4](=[O:3])C(=O)O[CH2:5]1
bonds: broken C2-O3, C4-C5; formed C1-C5
reaction energy: -36 ± 2 kJ/mol
barrier: 288 ± 9 kJ/mol